Calculated start, saddle point and product (gas phase, no zero-point energy; from a machine-learned potential, ±0.6 kcal/mol)

C#CN(C)C(Cl)=C=N → C=[C-]/[N+](C)=C(/Cl)C#N ([1,6] hydrogen shift)

Start (Å)
C 0.342 -1.633 1.844
C -0.132 -0.913 1.001
N -0.679 -0.097 0.078
C -1.336 1.119 0.554
C -0.058 -0.031 -1.180
Cl -1.081 -0.141 -2.577
C 1.243 0.079 -1.333
N 2.450 0.264 -1.437
H 0.729 -2.293 2.578
H -0.605 1.875 0.850
H -1.964 0.866 1.403
H -1.958 1.508 -0.248
H 3.015 -0.583 -1.419

Saddle point (Å), 23 kcal/mol above the start
C 1.112 -1.418 1.057
C 0.076 -0.745 0.792
N -0.577 0.119 0.030
C -1.431 1.173 0.560
C -0.099 0.122 -1.284
Cl -1.173 -0.155 -2.599
C 1.248 0.032 -1.329
N 2.332 -0.122 -0.824
H 1.329 -2.354 1.536
H -0.845 2.073 0.742
H -1.883 0.827 1.484
H -2.206 1.383 -0.172
H 2.085 -0.914 0.115

Product (Å), -6 kcal/mol from the start
C 1.146 -1.095 1.451
C 0.072 -0.940 0.702
N -0.369 0.075 -0.060
C -1.629 0.704 0.354
C 0.200 0.457 -1.221
Cl -0.768 1.183 -2.446
C 1.435 -0.092 -1.618
N 2.464 -0.511 -1.960
H 1.360 -2.040 1.928
H -1.537 1.780 0.240
H -1.792 0.434 1.391
H -2.449 0.340 -0.258
H 1.839 -0.273 1.608

Changing bonds at start, saddle and product (Å; atoms numbered as listed): N8-H13 1.02, 1.25, 3.63; C1-H13 4.35, 1.45, 1.09